Calculated reactions, lowest barriers found (electronic energies, gas phase; relative to separate molecules; from a machine-learned potential, ±3 kJ/mol)

reaction, barrier, reaction energy (kJ/mol)
C=CC(=O)CCF.CP(C)C>>CP(C)CC/C=C(\O)CCF  224  -44